Lowest calculated barriers found (gas phase, no zero-point energy; reactants and products apart; from a machine-learned potential)

# CPC(C)CF.O=NC1OC1=O
  C[C@@H](CF)P(C)O[C@@H]1O[C@@H]1N=O   barrier 226 ± 4 kJ/mol, ΔE -104 ± 4 kJ/mol  (addition)


# CCSC=C=C=C(C)F
  C#C/C=C(/C)F.CC=S   barrier 169 ± 3 kJ/mol, ΔE 58 ± 3 kJ/mol
  C=C.CC(F)=C=CC=S   barrier 219 ± 3 kJ/mol, ΔE 78 ± 3 kJ/mol  (loss of ethylene)
  C=C(F)C#CCSCC   barrier 266 ± 3 kJ/mol, ΔE -15 ± 3 kJ/mol  ([1,5] hydrogen shift)
  CCC(=C=C(C)F)C=S   barrier 301 ± 9 kJ/mol, ΔE -46 ± 3 kJ/mol  ([1,3] shift of a group)
  C=C=C=C=CSCC.F   barrier 306 ± 3 kJ/mol, ΔE 91 ± 3 kJ/mol  (loss of hydrogen fluoride)


# CN(C)[SiH2]Cl.O=C=C1OCO1
  CN(C)[SiH](Cl)C1(C=O)OCO1   barrier 31 ± 3 kJ/mol, ΔE -212 ± 3 kJ/mol  (addition)
  CN(C)[SiH2]C1(C(=O)Cl)OCO1   barrier 54 ± 3 kJ/mol, ΔE -85 ± 3 kJ/mol


# C=C1NN2C=C=C1C(O)=C2C
  C#CC1=C(O)C(C)=NNC1=C   barrier 56 ± 4 kJ/mol, ΔE -333 ± 3 kJ/mol  (ring opening)
  C[C@@]12NN3C=C=C1C(=O)[C@]32C   barrier 196 ± 3 kJ/mol, ΔE 0 ± 3 kJ/mol
  C=C1NN2CC3=C1C3(O)C2=C   barrier 249 ± 4 kJ/mol, ΔE -42 ± 3 kJ/mol


# C[C@@]1(C#CCl)C=N[C@H](N)OC1
  C/C(C#CCl)=C\N=C\N.C=O   barrier 167 ± 3 kJ/mol, ΔE 83 ± 3 kJ/mol  (retro-[4+2] cycloaddition)
  C/C(C#CCl)=C/N=C\N.C=O   barrier 197 ± 3 kJ/mol, ΔE 101 ± 3 kJ/mol  (retro-[4+2] cycloaddition)
  CC(C#CCl)(/C=N\C=N)CO   barrier 223 ± 3 kJ/mol, ΔE 58 ± 3 kJ/mol
  CC(C)(C#CCl)/C=N\C(N)=O   barrier 396 ± 4 kJ/mol, ΔE -72 ± 3 kJ/mol


# CC1(F)C(=S)SCN1F
  CC1(F)N=CSC1=S.F   barrier 208 ± 3 kJ/mol, ΔE -165 ± 3 kJ/mol  (loss of hydrogen fluoride)
  CC(F)(NC=S)C(F)=S   barrier 260 ± 3 kJ/mol, ΔE -145 ± 3 kJ/mol
  CN1CSC(=S)C1(F)F   barrier 274 ± 3 kJ/mol, ΔE -176 ± 3 kJ/mol
  C=C1C(=S)SCN1F.F   barrier 307 ± 3 kJ/mol, ΔE 64 ± 3 kJ/mol  (loss of hydrogen fluoride)
  CC(F)(C=S)N(F)C=S   barrier 353 ± 3 kJ/mol, ΔE 99 ± 3 kJ/mol